Reactions found by calculation (gas phase, electronic energies; reactants and products apart; machine-learned potential)

O=C=C1C(=O)C2=[C:1]1[S:2]2 → O=C1C(C#[O+])=[C:1]=C1[S-:2] (ring opening): broken C1-S2; activation energy 11 ± 2 kJ/mol, ΔE = -80 ± 2 kJ/mol

O=C=[C:1]1C2=C(S2)[C:2]1=O → O=C=[C:1]=C1SC1=[C:2]=O (ring opening): broken C1-C2; activation energy 51 ± 2 kJ/mol, ΔE = -172 ± 2 kJ/mol

---

CC1=C[CH:1](Br)[O:2]1 → CC(/C=[CH:1]/Br)=[O:2] (ring opening): broken C1-O2; activation energy 95 ± 2 kJ/mol, ΔE = -102 ± 2 kJ/mol

C1=C([CH3:1])O[CH:2]1[Br:3] → C1=[CH:2]OC1=[CH2:1].[BrH:3] (loss of hydrogen bromide): broken C1-H4, C2-Br3; formed Br3-H4; activation energy 216 ± 2 kJ/mol, ΔE = +105 ± 2 kJ/mol

C[C:1]1=C[CH:2]([Br:3])O1 → C[C:1]1([Br:3])C=[CH:2]O1 ([1,3] shift of a group): broken C2-Br3; formed C1-Br3; activation energy 222 ± 9 kJ/mol, ΔE = +11 ± 2 kJ/mol

C[C:1]1=[CH:2][CH:3](Br)[O:4]1 → Br[CH:3]=[O:4].C[C:1]#[CH:2] (retro-[2+2] cycloaddition): broken C1-O4, C2-C3; activation energy 261 ± 2 kJ/mol, ΔE = +52 ± 2 kJ/mol

---

C[C:1]1(C2=CN2)C=C[O:2]1 → C/[C:1](=C/C=[O:2])C1=CN1 (ring opening): broken C1-O2; activation energy 83 ± 2 kJ/mol, ΔE = -126 ± 2 kJ/mol

C[C:1]1(C2=C[NH:2]2)OC=[CH:3]1 → C/[C:1](OC=[CH2:3])=C1C=[N:2]\1 (rearrangement): broken C1-C3, N2-H4; formed C3-H4; activation energy 200 ± 9 kJ/mol, ΔE = -106 ± 2 kJ/mol

C[C:1]1(C2=C[NH:2]2)OC=[CH:3]1 → C/[C:1](OC=[CH2:3])=C1C=[N:2]/1 (rearrangement): broken C1-C3, N2-H4; formed C3-H4; activation energy 241 ± 2 kJ/mol, ΔE = -108 ± 2 kJ/mol

---

C1C[C:2](=[O:1])CP1.CCC(C)(Cl)[NH2:3] → CC[C@@](C)(Cl)[NH:3][C@@:2]1([OH:1])CCPC1 (addition): broken N3-H4; formed O1-H4, C2-N3; activation energy 163 ± 4 kJ/mol, ΔE = -27 ± 4 kJ/mol

CCC(C)(Cl)[NH2:3].O=[C:1]1CCP[CH2:2]1 → CCC(C)(Cl)[NH:3][C:1](=O)CCP[CH3:2] (two become one): broken C1-C2, N3-H4; formed C1-N3, C2-H4; activation energy 280 ± 4 kJ/mol, ΔE = -56 ± 4 kJ/mol